Reactions found by calculation (gas phase, electronic energies; reactants and products apart; closed-shell steps only; from a machine-learned potential)

reactant: C1CC1[N+](=[O:1])[O-:2].F[SiH3:3]
product: F[SiH2:3][O:2]N(C1CC1)[OH:1]
bonds: broken Si3-H4; formed O1-H4, O2-Si3
barrier: 34.0 ± 0.6 kcal/mol
reaction energy: -35.7 ± 0.6 kcal/mol

reactant: F[SiH3:3].O=[N+:1](C1CC1)[O-:2]
product: F[SiH2:3][OH:2].O=[N:1]C1CC1
bonds: broken N1-O2, Si3-H4; formed O2-Si3, O2-H4
barrier: 46.5 ± 2.1 kcal/mol
reaction energy: -49.8 ± 0.6 kcal/mol

reactant: C[O:1][C:2](=O)C(=C=O)C[OH:3]
product: C[OH:1].O=C=C1C[O:3][C:2]1=O
bonds: broken O1-C2, O3-H4; formed O1-H4, C2-O3
barrier: 70.6 ± 0.4 kcal/mol
reaction energy: 34.8 ± 0.4 kcal/mol

reactant: COC(=O)[C:1](C[OH:3])=[C:2]=O
product: COC(=O)[CH:1]1C[O:3][C:2]1=O
bonds: broken O3-H4; formed C1-H4, C2-O3
barrier: 72.0 ± 0.4 kcal/mol
reaction energy: -8.0 ± 0.4 kcal/mol

reactant: COC(=O)[C:1](=C=O)[CH2:2][OH:3]
product: COC(=O)[CH:1]=C=O.[CH2:2]=[O:3]
bonds: broken C1-C2, O3-H4; formed C1-H4
barrier: 73.6 ± 0.4 kcal/mol
reaction energy: 21.4 ± 0.4 kcal/mol

reactant: COC(=O)C(C[OH:3])=[C:1]=[O:2]
product: COC(=O)C1=[C:1]([OH:2])[O:3]C1
bonds: broken O3-H4; formed C1-O3, O2-H4
barrier: 76.1 ± 0.4 kcal/mol
reaction energy: 13.9 ± 0.4 kcal/mol

reactant: COC(=O)[C:1](=[C:2]=O)[CH2:3][OH:4]
product: COC(=O)[CH:1]([CH:2]=O)[CH:3]=[O:4]
bonds: broken C3-H5, O4-H6; formed C1-H5, C2-H6
barrier: 81.7 ± 2.0 kcal/mol
reaction energy: 0.7 ± 0.4 kcal/mol

reactant: CC(/C=C\[O:2][CH2:3]C)=[CH:1]\C
product: C/C(=C/C=[O:2])[CH:1](C)[CH2:3]C
bonds: broken O2-C3; formed C1-C3
barrier: 57.5 ± 0.4 kcal/mol
reaction energy: -15.9 ± 0.4 kcal/mol

reactant: CC#C[C:1]#[C:2][CH2:3]C(CC)=[O:4]
product: CC#C[c:1]1[cH:2][cH:3]c(CC)[o:4]1
bonds: broken C3-H5; formed C1-O4, C2-H5
barrier: 64.0 ± 0.5 kcal/mol
reaction energy: -26.5 ± 0.4 kcal/mol

reactant: CC#C[C:1]#C[CH2:2][C:3](CC)=[O:4]
product: CC#C[C:1]1=C=[CH:2][CH:3](CC)[O:4]1
bonds: broken C2-H5; formed C1-O4, C3-H5
barrier: 70.2 ± 0.4 kcal/mol
reaction energy: 43.9 ± 0.4 kcal/mol

reactant: CC#CC#C[CH2:1][C:2](=O)[CH2:3]C
product: CC#CC#C[CH:1]=[C:2]=O.C[CH3:3]
bonds: broken C1-H4, C2-C3; formed C3-H4
barrier: 86.2 ± 0.4 kcal/mol
reaction energy: 26.6 ± 0.4 kcal/mol

reactant: CC#CC#CC[C:1](=O)[CH2:2][CH3:3]
product: CC#CC#CC[CH:1]=O.[CH2:2]=[CH2:3]
bonds: broken C1-C2, C3-H4; formed C1-H4
barrier: 88.8 ± 0.5 kcal/mol
reaction energy: 33.5 ± 0.4 kcal/mol

reactant: C[C@@H:1](Cl)N1[C:2]2=C(F)[C@@H:3]12
product: C[C@@:1]1(Cl)N2[C@H:2]1C(F)=[CH:3]2
bonds: broken C1-H4, C2-C3; formed C1-C2, C2-H4
barrier: 25.2 ± 0.6 kcal/mol
reaction energy: -44.4 ± 0.6 kcal/mol

reactant: C[C@@H:1](Cl)[N:2]1[C:3]2=C(F)[C@@H:4]12
product: C[CH:1](Cl)[C:3]1=[N:2][CH:4]=C1F
bonds: broken C1-N2, C3-C4; formed C1-C3
barrier: 46.8 ± 0.6 kcal/mol
reaction energy: -39.0 ± 0.6 kcal/mol

reactant: F[C:3]1=[C:2]2N([C@H](Cl)[CH3:1])[C@@H:4]21
product: F[C@@H:3]1[C:2]2=[N+]([C@H](Cl)[CH2:1]2)[CH-:4]1
bonds: broken C1-H5, C2-C4; formed C1-C2, C3-H5
barrier: 47.4 ± 0.6 kcal/mol
reaction energy: -1.9 ± 0.6 kcal/mol

reactant: C[C:1]1=C(Cl)[CH:2](C)[S:3]CC1
product: C[C:1]1(/C(Cl)=[CH:2]/C)CC[S:3]1
bonds: broken C2-S3; formed C1-S3
barrier: 64.3 ± 2.1 kcal/mol
reaction energy: 16.7 ± 0.6 kcal/mol

reactant: C[CH:2]1C(Cl)=C([CH3:1])CC[S:3]1
product: C/[CH:2]=C(\Cl)C(CC[SH:3])=[CH2:1]
bonds: broken C1-H4, C2-S3; formed S3-H4
barrier: 66.6 ± 2.1 kcal/mol
reaction energy: 19.1 ± 0.6 kcal/mol

reactant: CC1=[C:1]([Cl:2])[CH:3](C)SCC1
product: CC1=[C:1]=[C:3](C)SCC1.[ClH:2]
bonds: broken C1-Cl2, C3-H4; formed Cl2-H4
barrier: 78.1 ± 0.7 kcal/mol
reaction energy: 49.8 ± 0.6 kcal/mol

reactant: CC1=C(Cl)[CH:1](C)[S:2][CH2:3]C1
product: C/C(C[CH3:3])=C(\Cl)[C:1](C)=[S:2]
bonds: broken C1-H4, S2-C3; formed C3-H4
barrier: 81.0 ± 2.1 kcal/mol
reaction energy: 16.5 ± 0.6 kcal/mol

reactant: CC1=C(Cl)[CH:1]([CH3:2])[S:3]CC1
product: CC1=C(Cl)[CH2:1][CH2:2][S:3]CC1
bonds: broken C1-S3, C2-H4; formed C1-H4, C2-S3
barrier: 98.2 ± 0.6 kcal/mol
reaction energy: 5.0 ± 0.6 kcal/mol

reactant: CC/C=N/[C:1](/C=C\F)([NH2:2])[OH:3]
product: CC/C=N/[C:1](/C=C\F)=[O:3].[NH3:2]
bonds: broken C1-N2, O3-H4; formed N2-H4
barrier: 35.9 ± 0.7 kcal/mol
reaction energy: 3.3 ± 0.7 kcal/mol

reactant: CC/C=N/[C:1](/C=C\F)([NH2:2])[OH:3]
product: CC/C=N/[C:1](/C=C\F)=[NH:2].[OH2:3]
bonds: broken C1-O3, N2-H4; formed O3-H4
barrier: 48.0 ± 0.7 kcal/mol
reaction energy: 8.8 ± 0.7 kcal/mol

reactant: CC/C=N/[C:1](N)([OH:2])/[CH:3]=C\F
product: CC/C=N/[C:1](N)=[C:3]=CF.[OH2:2]
bonds: broken C1-O2, C3-H4; formed O2-H4
barrier: 52.2 ± 0.7 kcal/mol
reaction energy: 28.6 ± 0.7 kcal/mol

reactant: C[CH2:1]/C=[N:2]/C(N)(O)/C=C\F
product: C/[CH:1]=C/[NH:2]C(N)(O)/C=C\F
bonds: broken C1-H3; formed N2-H3
barrier: 70.3 ± 0.7 kcal/mol
reaction energy: 3.7 ± 0.7 kcal/mol

reactant: C=[C:1]=C/C(N)=C(/Cl)[SH:2]
product: C=[CH:1]/C=C(/N)C(Cl)=[S:2]
bonds: broken S2-H3; formed C1-H3
barrier: 23.8 ± 0.6 kcal/mol
reaction energy: -12.2 ± 0.6 kcal/mol

reactant: C=C=C/C(N)=[C:1](\[SH:2])[Cl:3]
product: C=C=CC(N)=[C:1]=[S:2].[ClH:3]
bonds: broken C1-Cl3, S2-H4; formed Cl3-H4
barrier: 54.2 ± 0.6 kcal/mol
reaction energy: 26.3 ± 0.6 kcal/mol

reactant: C[CH:1]1N=C[S:4][O:3][CH2:2]1
product: C/[CH:1]=N/C=[S:4].[CH2:2]=[O:3]
bonds: broken C1-C2, O3-S4
barrier: 42.7 ± 0.5 kcal/mol
reaction energy: 21.5 ± 0.5 kcal/mol

reactant: C[CH:1]1N=C[S:4][O:3][CH2:2]1
product: C/[CH:1]=N\C=[S:4].[CH2:2]=[O:3]
bonds: broken C1-C2, O3-S4
barrier: 47.7 ± 0.5 kcal/mol
reaction energy: 19.5 ± 0.5 kcal/mol

reactant: CC1CO[S:1][CH:2]=N1
product: CC(CO[SH:1])[N+]#[C-:2]
bonds: broken S1-C2, C2-H3; formed S1-H3
barrier: 61.1 ± 0.6 kcal/mol
reaction energy: 22.4 ± 0.5 kcal/mol

reactant: C1=N[CH:2]([CH3:1])[CH2:3][O:4]S1
product: C(/N=[CH:2]\[CH2:3][CH3:1])=S=[O:4]
bonds: broken C1-C2, C3-O4; formed C1-C3
barrier: 65.4 ± 0.6 kcal/mol
reaction energy: 6.9 ± 0.5 kcal/mol

reactant: C1=[N:3][CH:2]([CH3:1])COS1
product: C(SOC[CH:2]=[CH2:1])=[NH:3]
bonds: broken C1-H4, C2-N3; formed N3-H4
barrier: 68.9 ± 0.5 kcal/mol
reaction energy: 17.8 ± 0.5 kcal/mol

reactant: CC1N=C[S:3][O:2][CH2:1]1
product: CC(/N=C\[SH:3])[CH:1]=[O:2]
bonds: broken C1-H4, O2-S3; formed S3-H4
barrier: 70.0 ± 2.1 kcal/mol
reaction energy: -6.3 ± 0.5 kcal/mol

reactant: CC1(C)CC=[N:1][PH:2]C1
product: CC1(C)CC=[NH+:1][P-:2]C1
bonds: broken P2-H3; formed N1-H3
barrier: 51.3 ± 0.6 kcal/mol
reaction energy: 14.5 ± 0.6 kcal/mol

reactant: CC1(C)C[CH:1]=N[PH:2]C1
product: CC1(C)C[CH2:1]N=[P:2]C1
bonds: broken P2-H3; formed C1-H3
barrier: 55.4 ± 0.6 kcal/mol
reaction energy: 2.4 ± 0.6 kcal/mol

reactant: C[C:1]1(C)[CH2:2]C=N[PH:3][CH2:4]1
product: C(N=[PH:3])=[CH2:2].C[C:1](C)=[CH2:4]
bonds: broken C1-C2, P3-C4
barrier: 56.6 ± 0.6 kcal/mol
reaction energy: 48.8 ± 0.6 kcal/mol

reactant: CC1(C)CPN=[CH:2][CH2:1]1
product: CC(C)(CP[N+]#[C-:2])[CH3:1]
bonds: broken C1-C2, C2-H3; formed C1-H3
barrier: 85.9 ± 0.6 kcal/mol
reaction energy: 14.9 ± 0.6 kcal/mol

reactant: C[C:1]1(C)CC=N[PH:2][CH2:3]1
product: C[CH:1](C)C/C=N\[P:2]=[CH2:3]
bonds: broken C1-C3, P2-H4; formed C1-H4
barrier: 92.6 ± 0.6 kcal/mol
reaction energy: 19.9 ± 0.6 kcal/mol

reactant: CC1(C)[CH2:1]C=N[PH:2][CH2:3]1
product: CC(C)(/[CH:1]=C\N=[PH:2])[CH3:3]
bonds: broken C1-H4, P2-C3; formed C3-H4
barrier: 97.4 ± 0.6 kcal/mol
reaction energy: 26.2 ± 0.6 kcal/mol

reactant: CC/[CH:2]=[N:3]/C.ClCCC[SH:1]
product: CC[CH:2]([S:1]CCCCl)[NH:3]C
bonds: broken S1-H4; formed S1-C2, H4-N3
barrier: 25.1 ± 0.7 kcal/mol
reaction energy: -15.5 ± 0.7 kcal/mol

reactant: CC/[CH:3]=N/C.SCC[CH2:1][Cl:2]
product: CC/[C:3](=N/C)[Cl:2].SCC[CH3:1]
bonds: broken C1-Cl2, C3-H4; formed C1-H4, Cl2-C3
barrier: 76.0 ± 0.7 kcal/mol
reaction energy: -6.5 ± 0.7 kcal/mol

reactant: CCN1C[C:2]1=[CH2:1].C[C@@H](Cl)[C@H]([NH2:3])[SH:4]
product: CCN1C[C@@:2]1([CH3:1])[NH2+:3][C@@H]([C@@H](C)Cl)[S-:4]
bonds: broken S4-H5; formed C1-H5, C2-N3
barrier: 24.6 ± 0.8 kcal/mol
reaction energy: -16.1 ± 0.8 kcal/mol

reactant: CCN1C[C:2]1=[CH2:1].C[C@@H](Cl)[C@H]([NH2:3])[SH:4]
product: CCN1C[C@:2]1([CH3:1])[NH2+:3][C@@H]([C@@H](C)Cl)[S-:4]
bonds: broken S4-H5; formed C1-H5, C2-N3
barrier: 28.6 ± 0.9 kcal/mol
reaction energy: -11.3 ± 0.9 kcal/mol